Isomers, calculated energies in kcal/mol (gas phase, no zero-point energy; best shapes found; from a machine-learned potential)

C[C@@]1(N)C(=O)NN[C@H]1N < CC(N)(C=N)C(=O)NN < C/C(N)=C(\O)NNC=N < C[C@@]12N[C@]1(O)NN[C@H]2N < C[C@]1(N)[C@H](N)N2N[C@]21O < C[C@@]12N[C@]1([O-])[NH2+]N[C@H]2N
0.0, 6.1 ± 0.6, 26.3 ± 0.7, 38.9 ± 0.6, 44.0 ± 0.6, 52.2 ± 0.6

---

C#CC(/N=C\P)=C(/C)N < C=C=C(/N=C\P)C(C)=N < C=C=C([N-]C=P)C(C)=[NH2+]
0.0, 2.7 ± 0.6, 19.2 ± 2.1